Computed reactions and their energies (gas phase, electronic energies; products apart; machine-learned potential, ±2 kJ/mol)

reaction, reaction energy (kJ/mol)
C=CC[SiH2]C[N+](=O)[O-]>>C=CC[SiH2]O[N+](=C)[O-],-32
C=CC[SiH2]C[N+](=O)[O-]>>C1ON2C[SiH2]CC1O2,11
C=CC[SiH2]C[N+](=O)[O-]>>CC1C[SiH2]C=[N+]([O-])O1,8
C=CC[SiH2]C[N+](=O)[O-]>>C=CC[SiH2]/C=[N+](/[O-])O,48
C=CC[SiH2]C[N+](=O)[O-]>>C=CC[SiH2]CON=O,30
CC#CC[SiH2]CCO>>C=C.CC#CC[SiH2]O,-34
CC#CC[SiH2]CCO>>C=C=C(C)[SiH2]CCO,7
CC#CC[SiH2]CCO>>C=C=CC.OCC=[SiH2],234
CC#CC[SiH2]CCO>>C=O.CC#CC[SiH2]C,73